Lowest calculated barriers found (gas phase, electronic energies; reactants and products apart; closed-shell steps only; machine-learned potential)

product, barrier, reaction energy (kcal/mol)

From C/C(S)=C1/C=NCOC1
CC(=S)C1C=NCOC1	54.6 ± 0.6	1.0 ± 0.6  ([1,3] hydrogen shift)
CC(=S)C1=CNCOC1	61.5 ± 0.6	-6.0 ± 0.6  ([1,5] hydrogen shift)
C=C(/C=N\CO)C(C)=S	62.7 ± 0.6	14.3 ± 0.6
CC(S)C1=CN=COC1	64.0 ± 0.6	-5.7 ± 0.6  ([1,5] hydrogen shift)
C=NC=C=C(C)S.C=O	77.3 ± 0.6	51.0 ± 0.6  (retro-[4+2] cycloaddition)
C=NC/C(C=O)=C(/C)S	80.2 ± 0.6	3.9 ± 0.6


From CC/[NH+]=C1\O[BH2-]C(F)C1=O
CCNC1=C(O)C(F)BO1	76.2 ± 0.7	-1.8 ± 0.7  ([1,4] hydrogen shift)


From CCC1C[SiH2]/C(=C\[SiH3])C1
CC[C@@H]1C[SiH2][C@H](C=[SiH2])C1	70.5 ± 0.6	20.6 ± 0.6  ([1,3] hydrogen shift)
C=C(C[SiH3])[SiH2]/C=C/CC	82.3 ± 2.1	14.8 ± 0.6
C[C@@H]1[C@H]2C[SiH2][C@@H](C2)[C@H]1[SiH3]	112.1 ± 0.6	76.9 ± 0.7


From CC1(C)NCC([SiH3])O1
CC(C)=NCC(O)[SiH3]	53.1 ± 0.6	7.1 ± 0.6
C=C(C)NCC(O)[SiH3]	57.9 ± 0.6	12.8 ± 0.6
CC(C)=NCC=O.[SiH4]	66.9 ± 0.6	25.8 ± 0.6
C=C(C)OC([SiH3])CN	73.0 ± 0.6	15.6 ± 0.6
CC(C)(O)N/C=C/[SiH3]	81.1 ± 0.6	-1.2 ± 0.6
C.CC1=NCC([SiH3])O1	88.4 ± 0.6	5.0 ± 0.6  (loss of methane)
CN=C(C)C.O=C[SiH3]	95.1 ± 0.6	30.6 ± 0.6
CC1(C[SiH3])NCCO1	95.2 ± 0.6	-1.8 ± 0.6
C=NC(C)(C)OC[SiH3]	104.5 ± 0.6	17.4 ± 0.6


From CC1=C(F)NC1.CPC1(N)CO1
C=C1CN[C@@]1(F)O[C@](C)(N)PC	58.9 ± 0.8	-38.2 ± 0.8


From C/C=C1/CC1(C)F
C=C1C/C1=C/C.F	65.6 ± 0.5	21.4 ± 0.5  (loss of hydrogen fluoride)
CC1=C(C(C)F)C1	68.4 ± 0.5	10.1 ± 0.5  ([1,3] shift of a group)
C=CC1=C(C)C1.F	69.6 ± 0.6	21.2 ± 0.5  (loss of hydrogen fluoride)